Calculated reactions (gas phase, electronic energies; relative to separate molecules; from a machine-learned potential, ±0.6 kcal/mol)

reactant: BC.N#C/C=C\C#N
product: CBC(C#N)CC#N
barrier: 2.7 kcal/mol

reactant: BC.N#C/C=C\C#N
product: B[C@@H](C#N)[C@H](C)C#N
barrier: 20.8 kcal/mol

reactant: BC.N#C/C=C\C#N
product: B/C(C#N)=C/C#N.C
barrier: 27.5 kcal/mol